Calculated reaction energies (electronic energies, gas phase; reactants and products apart; machine-learned potential)

C/C=C\C(N)CC

| product | reaction energy (kJ/mol) |
|---|---|
| C=C/C=C/CC.N | 47 ± 2 |
| C/C=C\C=N.CC | 61 ± 2 |

* * *

CC/C(C)=C(\N)CO

| product | reaction energy (kJ/mol) |
|---|---|
| CCC(C)C(=[NH2+])C[O-] | 174 ± 2 |
| CC[C@@H](C)[C@]1(N)CO1 | 35 ± 2 |
| C=C(N)C(C)(O)CC | -20 ± 2 |
| C.C=C(C)C(=N)CO | 58 ± 2 |
| CC/C(C)=C(\[NH3+])[CH-]O | 272 ± 2 |
| C=C(N)/C(C)=C/C.O | 31 ± 2 |

* * *

C1=N[C@@]23CS[C@]12C3

| product | reaction energy (kJ/mol) |
|---|---|
| C=C1CC(=S)C=N1 | -277 ± 2 |
| C1=C2CC(=CN2)S1 | 171 ± 9 |

* * *

C/C=C1\OP1C.ClC1CNC1

| product | reaction energy (kJ/mol) |
|---|---|
| CC([C-]1OP1C)[NH+]1CC(Cl)C1 | 127 ± 3 |
| CCC1(N2CC(Cl)C2)OP1C | -127 ± 3 |